Calculated barriers (gas phase, no zero-point energy)

reactant: COC#CC(=N)C1CN1
product: C=[NH+][CH-]C(=N)C#COC
barrier: 173 ± 3 kJ/mol

reactant: COC#CC(=N)C1CN1
product: C=N/C=C(\N)C#COC
barrier: 201 ± 3 kJ/mol

reactant: COC#CC(=N)C1CN1
product: NC(=C=C1CO1)C1CN1
barrier: 252 ± 3 kJ/mol

reactant: COC#CC(=N)C1CN1
product: COC#CC(=N)CC=N
barrier: 256 ± 9 kJ/mol

reactant: COC#CC(=N)C1CN1
product: CC(=C=O)C(=N)C1CN1
barrier: 257 ± 9 kJ/mol

reactant: COC#CC(=N)C1CN1
product: COC#C/C(N)=C/C=N
barrier: 294 ± 9 kJ/mol

reactant: COC#CC(=N)C1CN1
product: C1=CN1.COC=C=C=N
barrier: 330 ± 3 kJ/mol